Loss of bromomethane: 5 computed examples (gas phase, no zero-point energy; products apart; closed-shell steps only; from a machine-learned potential, ±0.5 kcal/mol)

(reaction energy, barrier; kcal/mol)
C=C=CC(O)(CC)CBr | C=C=CC(=O)CC.CBr | 9.1 | 88.3
C=CC(P)CBr | C=CC=P.CBr | 18.4 | 91.2
C=NOC(Br)OC | C=NOC=O.CBr | -5.0 | 57.5
COC(Br)(OC)C(=N)N | CBr.COC(=O)C(=N)N | -12.7 | 57.5
NN/C=C\NCBr | CBr.N=C/C=N/N | 7.2 | 62.2